Calculated reaction path (gas phase, no zero-point energy; ±2 kJ/mol)

NC12CN=C(OC[SiH3])CN1O2 → NC1(O)CN=C(OC[SiH3])C=N1

22
reactant, positions in Å
N 0.90 3.12 -2.24
C 0.38 1.97 -1.61
C 1.44 1.11 -0.98
N 0.98 -0.03 -0.22
C -0.22 -0.02 0.18
O -0.73 -1.04 0.91
C 0.17 -2.12 1.18
Si -0.78 -3.37 2.22
C -1.25 1.04 -0.03
N -0.94 2.04 -1.03
O -0.62 1.32 -2.33
H 1.49 3.66 -1.61
H 0.15 3.70 -2.58
H 2.07 1.74 -0.34
H 2.09 0.75 -1.79
H 0.52 -2.56 0.24
H 1.05 -1.75 1.70
H -1.95 -3.87 1.48
H 0.12 -4.50 2.53
H -1.23 -2.74 3.48
H -1.40 1.59 0.91
H -2.20 0.58 -0.28

22
transition state, 206 kJ/mol above the reactant
N 0.84 3.03 -2.26
C 0.24 1.88 -1.69
C 1.31 0.89 -1.27
N 0.97 -0.10 -0.26
C -0.19 -0.02 0.23
O -0.66 -0.90 1.14
C 0.25 -1.96 1.50
Si -0.68 -3.12 2.64
C -1.23 0.97 -0.15
N -0.84 2.16 -0.71
O -0.79 1.42 -2.51
H 1.41 3.53 -1.59
H 0.12 3.65 -2.61
H 2.18 1.45 -0.92
H 1.63 0.38 -2.18
H 0.60 -2.46 0.60
H 1.13 -1.53 1.98
H -1.84 -3.69 1.93
H 0.24 -4.21 3.03
H -1.14 -2.40 3.84
H -2.14 0.98 0.44
H -1.38 0.67 -1.39

22
product, -158 kJ/mol relative to the reactant
N 0.68 3.02 -2.27
C 0.17 1.81 -1.68
C 1.33 1.02 -1.11
N 0.94 -0.11 -0.27
C -0.14 0.05 0.37
O -0.64 -0.86 1.22
C 0.14 -2.06 1.38
Si -0.77 -3.18 2.58
C -1.00 1.26 0.27
N -0.87 2.11 -0.67
O -0.47 1.14 -2.74
H 1.02 3.63 -1.54
H -0.08 3.49 -2.73
H 1.97 1.68 -0.52
H 1.92 0.65 -1.94
H 0.29 -2.53 0.41
H 1.14 -1.79 1.74
H -2.09 -3.53 2.03
H 0.04 -4.39 2.77
H -0.95 -2.49 3.87
H -1.76 1.40 1.03
H -0.82 0.31 -2.40

Changing bonds at start, saddle and product (Å; atoms numbered as listed): C9–H22 1.09, 1.28, 2.83; N10–O11 1.52, 1.94, 2.32; O11–H22 2.69, 1.47, 0.96


CC[C@@](C)(OC)[C@@H](C)O → C=C(CC)C(C)O.CO (loss of methanol)

25
reactant, positions in Å
C 2.34 0.12 0.63
C 1.17 1.03 0.28
C -0.05 0.31 -0.31
C -1.13 1.34 -0.64
O 0.47 -0.28 -1.50
C -0.42 -0.92 -2.39
C -0.58 -0.77 0.65
C -0.79 -0.28 2.08
O -1.81 -1.26 0.13
H 2.12 -0.54 1.47
H 3.21 0.72 0.91
H 2.61 -0.49 -0.23
H 0.85 1.61 1.15
H 1.48 1.75 -0.48
H -0.75 2.02 -1.40
H -2.04 0.88 -0.99
H -1.37 1.93 0.25
H 0.17 -1.13 -3.28
H -1.26 -0.28 -2.67
H -0.81 -1.85 -1.99
H 0.16 -1.57 0.65
H 0.14 0.02 2.55
H -1.22 -1.09 2.68
H -1.49 0.55 2.10
H -2.14 -1.93 0.73

25
transition state, 271 kJ/mol above the reactant
C 2.13 -0.04 0.70
C 1.11 1.09 0.57
C -0.24 0.71 0.04
C -1.04 1.69 -0.59
O 0.36 0.11 -1.77
C 0.15 -1.15 -2.35
C -0.86 -0.55 0.57
C -1.11 -0.40 2.07
O -2.08 -0.78 -0.12
H 1.81 -0.80 1.41
H 3.08 0.35 1.03
H 2.27 -0.52 -0.27
H 0.94 1.56 1.54
H 1.51 1.87 -0.09
H -0.53 1.05 -1.65
H -2.11 1.56 -0.58
H -0.67 2.71 -0.56
H 0.58 -1.18 -3.36
H -0.91 -1.40 -2.41
H 0.65 -1.93 -1.76
H -0.18 -1.38 0.40
H -0.18 -0.26 2.62
H -1.60 -1.30 2.45
H -1.77 0.45 2.25
H -2.46 -1.59 0.23

25
product, 46 kJ/mol relative to the reactant
C 2.32 0.59 0.27
C 1.26 1.50 0.89
C -0.13 1.19 0.41
C -0.81 2.02 -0.39
O -0.06 -1.03 -2.23
C -0.35 -2.36 -2.62
C -0.72 -0.12 0.86
C -1.17 -0.07 2.32
O -1.83 -0.44 0.01
H 2.19 -0.45 0.57
H 3.32 0.91 0.58
H 2.27 0.63 -0.82
H 1.31 1.42 1.98
H 1.48 2.54 0.64
H -0.76 -0.75 -1.63
H -1.79 1.78 -0.76
H -0.36 2.96 -0.69
H 0.44 -2.68 -3.30
H -1.30 -2.44 -3.14
H -0.36 -3.05 -1.77
H 0.04 -0.90 0.75
H -0.33 0.13 2.97
H -1.61 -1.02 2.62
H -1.91 0.72 2.45
H -2.28 -1.19 0.39

Changing bonds at start, saddle and product (Å; atoms numbered as listed): C3–O5 1.43, 1.99, 3.45; C4–H15 1.09, 1.34, 3.03; O5–H15 2.61, 1.31, 0.96